Computed reactions and their energies (gas phase, no zero-point energy; products apart; from a machine-learned potential, ±0.4 kcal/mol)

CN(CBr)OC=S

| product | reaction energy (kcal/mol) |
|---|---|
| C=NCBr.O=CS | -21.1 |
| C/N=C\Br.O=CS | -24.4 |
| C/N=C/Br.O=CS | -21.0 |

---

C/C(C=N)=C\N

| product | reaction energy (kcal/mol) |
|---|---|
| CC1=CNC1N | 23.1 |
| CC(C=N)C=N | 7.3 |
| CC([C]N)C=N | 41.8 |
| C#N.C/C=C/N | 17.8 |
| CC(=C=N)C=N.[H][H] | 43.6 |